Calculated reactions, lowest barriers found (electronic energies, gas phase; reactants and products apart; closed-shell steps only; from a machine-learned potential)

Reactant: CC1CCC(C)(C)S1
Product: C=C(C)CCC(C)S
Barrier: 288 ± 2 kJ/mol
Reaction energy: 85 ± 2 kJ/mol

Reactant: CC1CCC(C)(C)S1
Product: C=CCCC(C)(C)S
Barrier: 308 ± 2 kJ/mol
Reaction energy: 90 ± 2 kJ/mol

Reactant: CC1CCC(C)(C)S1
Product: CC(C)=CCC(C)S
Barrier: 320 ± 9 kJ/mol
Reaction energy: 74 ± 2 kJ/mol

Reactant: CC1CCC(C)(C)S1
Product: CC1(C)CCCCS1
Barrier: 403 ± 2 kJ/mol
Reaction energy: 0 ± 2 kJ/mol

Reactant: CC1CCC(C)(C)S1
Product: CC(=S)CCC(C)C
Barrier: 440 ± 2 kJ/mol
Reaction energy: 67 ± 2 kJ/mol

---

Reactant: C=C(ON)C(N)(O)OCC
Product: C=C(ON)C(N)=O.CCO
Barrier: 144 ± 3 kJ/mol
Reaction energy: 3 ± 3 kJ/mol

Reactant: C=C(ON)C(N)(O)OCC
Product: C=C(ON)C(=O)OCC.N
Barrier: 162 ± 3 kJ/mol
Reaction energy: -13 ± 3 kJ/mol

Reactant: C=C(ON)C(N)(O)OCC
Product: C=C(ON)C(=N)O.CCO
Barrier: 213 ± 3 kJ/mol
Reaction energy: 37 ± 3 kJ/mol

Reactant: C=C(ON)C(N)(O)OCC
Product: C=C(ON)C(=N)OCC.O
Barrier: 237 ± 3 kJ/mol
Reaction energy: 34 ± 3 kJ/mol

Reactant: C=C(ON)C(N)(O)OCC
Product: C=CON.CCOC(N)=O
Barrier: 270 ± 3 kJ/mol
Reaction energy: -38 ± 3 kJ/mol

---

Reactant: FCCC1=C(S)SC1
Product: C=C(CCF)C(=S)S
Barrier: 108 ± 2 kJ/mol
Reaction energy: -18 ± 2 kJ/mol

Reactant: FCCC1=C(S)SC1
Product: FCCC1CSC1=S
Barrier: 206 ± 2 kJ/mol
Reaction energy: -52 ± 2 kJ/mol

Reactant: FCCC1=C(S)SC1
Product: FCCC(=C=S)CS
Barrier: 230 ± 2 kJ/mol
Reaction energy: 21 ± 2 kJ/mol

Reactant: FCCC1=C(S)SC1
Product: C=CC1=C(S)SC1.F
Barrier: 257 ± 2 kJ/mol
Reaction energy: 38 ± 2 kJ/mol

---

Reactant: C=C([SiH3])C#N.OCCCC=S
Product: C=C([SiH3])C(=N)OCCCC=S
Barrier: 215 ± 3 kJ/mol
Reaction energy: -55 ± 3 kJ/mol

Reactant: C=C([SiH3])C#N.OCCCC=S
Product: CC([SiH3])(C#N)OCCCC=S
Barrier: 225 ± 3 kJ/mol
Reaction energy: -48 ± 3 kJ/mol

Reactant: C=C([SiH3])C#N.OCCCC=S
Product: N=C=C([SiH3])CC(CO)CC=S
Barrier: 346 ± 3 kJ/mol
Reaction energy: -21 ± 3 kJ/mol

---

Reactant: CN=C=C(C)N1CNC(O)S1
Product: C/N=C/C(C)=N\CNC(O)=S
Barrier: 180 ± 3 kJ/mol
Reaction energy: -154 ± 3 kJ/mol

Reactant: CN=C=C(C)N1CNC(O)S1
Product: CN=C=C(C)N(S)C/N=C/O
Barrier: 189 ± 3 kJ/mol
Reaction energy: 19 ± 3 kJ/mol

Reactant: CN=C=C(C)N1CNC(O)S1
Product: C[N+]#CC(C)N([S-])CNC=O
Barrier: 196 ± 3 kJ/mol
Reaction energy: 71 ± 3 kJ/mol

Reactant: CN=C=C(C)N1CNC(O)S1
Product: CN=C=C(C)N(CN)SC=O
Barrier: 197 ± 3 kJ/mol
Reaction energy: 13 ± 3 kJ/mol

Reactant: CN=C=C(C)N1CNC(O)S1
Product: CN=C=C(C)N1CN=CS1.O
Barrier: 244 ± 3 kJ/mol
Reaction energy: 46 ± 3 kJ/mol

---

Reactant: O=C1CC2=C(C[SiH](Cl)C2)O1
Product: C=C1C[SiH](Cl)CC1=O.[C-]#[O+]
Barrier: 226 ± 3 kJ/mol
Reaction energy: 85 ± 3 kJ/mol

Reactant: O=C1CC2=C(C[SiH](Cl)C2)O1
Product: O=C=C[C@H]1C[Si@H](Cl)CC1=O
Barrier: 255 ± 3 kJ/mol
Reaction energy: 87 ± 3 kJ/mol

Reactant: O=C1CC2=C(C[SiH](Cl)C2)O1
Product: O=C/C=C1/C[SiH](Cl)CC1=O
Barrier: 257 ± 3 kJ/mol
Reaction energy: 85 ± 3 kJ/mol

Reactant: O=C1CC2=C(C[SiH](Cl)C2)O1
Product: O=C=C[C@H]1C[Si@@H](Cl)CC1=O
Barrier: 257 ± 3 kJ/mol
Reaction energy: 89 ± 3 kJ/mol

Reactant: O=C1CC2=C(C[SiH](Cl)C2)O1
Product: Oc1cc2c(o1)C[SiH](Cl)C2
Barrier: 322 ± 3 kJ/mol
Reaction energy: 53 ± 3 kJ/mol

Reactant: O=C1CC2=C(C[SiH](Cl)C2)O1
Product: O[C@]12C[C@]13C[Si@H](Cl)C=C3O2
Barrier: 367 ± 3 kJ/mol
Reaction energy: 259 ± 3 kJ/mol

---

Reactant: CON1CC1=O.FOC=C1CC1
Product: CON1C=C1OC1(C=O)CC1.F
Barrier: 17 ± 4 kJ/mol
Reaction energy: -307 ± 4 kJ/mol

Reactant: CON1CC1=O.FOC=C1CC1
Product: CON1C[C@]1(O)[C@@H](OF)C1=CC1
Barrier: 151 ± 4 kJ/mol
Reaction energy: -39 ± 4 kJ/mol

---

Reactant: CCC#C/C(CF)=N/CO
Product: C=O.CCC#CC(=N)CF
Barrier: 190 ± 3 kJ/mol
Reaction energy: 53 ± 3 kJ/mol

Reactant: CCC#C/C(CF)=N/CO
Product: C=N/C(C#CCC)=C/F.O
Barrier: 242 ± 3 kJ/mol
Reaction energy: 38 ± 3 kJ/mol

Reactant: CCC#C/C(CF)=N/CO
Product: OCNC(=C=C1CC1)CF
Barrier: 303 ± 3 kJ/mol
Reaction energy: 71 ± 3 kJ/mol